[R]c1ccc[nH]1 with hydrogen sulfide (addition): calculated barriers for 9 substituents R (gas phase, no zero-point energy; relative to separate molecules; lowest routes found; from a machine-learned potential)

R = 4-methoxyphenyl: COc1ccc(-c2ccc[nH]2)cc1.S → COc1ccc(C2(S)C=CCN2)cc1

| R | barrier (kJ/mol) | reaction energy (kJ/mol) |
|---|---|---|
| isopropyl | 137 ± 3 | 27 ± 3 |
| cyclopropyl | 137 ± 3 | 32 ± 3 |
| 4-methoxyphenyl | 141 ± 4 | 40 ± 4 |
| 2-furyl | 159 ± 3 | 48 ± 3 |
| chloro | 160 ± 2 | 7 ± 2 |
| bromo | 162 ± 2 | -1 ± 2 |
| H | 163 ± 2 | 27 ± 2 |
| difluoromethyl | 165 ± 3 | 32 ± 3 |
| formyl | 192 ± 2 | 59 ± 2 |